Isomers, calculated energies in kJ/mol (gas phase, electronic energies; best shapes found)

CC1=NC(C)C(=O)CC1  0
C=C1N=C(C)CCC1O  40 ± 3
CC1=CCC(O)C(C)=N1  41 ± 3
CC1=CCCOC(C)=N1  55 ± 3
CC1=N[C@]2(C)O[C@@H]2CC1  72 ± 3
C=CO/C(C)=N\C(=C)C  145 ± 3

---

C=C1CBC(C=O)C1  0
BC1=COCC(=C)C1  54 ± 2
BC1=CCC(=C)CO1  78 ± 2
BC1C=CC(=C)CO1  111 ± 2
C=C1CO[C@H]2B[C@H]2C1  197 ± 2
C[C@@]12CO[C@H]3B1[C@H]3C2  217 ± 2

---

SCC1(S)CCOCN1  0
C=NC(S)(CS)CCO  52 ± 3
C=[NH+]C([S-])(CS)CCO  116 ± 3

---

C=C(/C=C/OC)/C=N/O  0
CO/C=C/C(C)=C\N=O  37 ± 3
COC1C=C(/C=N/O)C1  57 ± 3
C=C(/C=C/OC)CN=O  76 ± 3

---

NC(=O)C1=CCC(F)(Cl)C1  0
N[C@H]1C[C@@](F)(Cl)CC1=C=O  107 ± 3
N[C@@H]1C(=C=O)C[C@H](F)[C@@H]1Cl  117 ± 3
N=CCC(F)(Cl)CC=C=O  154 ± 3
N[C@H]1C[C@]2(F)C[C@]12C(=O)Cl  181 ± 3
N=CCC(F)(Cl)CC#CO  273 ± 3

---

CC(C)NCN[SiH2]Cl  0
CC(C)(NCN)[SiH2]Cl  63 ± 2
CC(C)([NH2+]CN)[SiH-]Cl  218 ± 2

---

CCCC#CC(C)C  0
CC=C=C(C)CCC  2 ± 1
CCCC#CCCC  3 ± 1
CCC/C=C1/CC1C  32 ± 1

---

CCPC(CO)NC=N  0
CCP[C@H]1CO[C@H](N)N1  2 ± 3
CCPC(CO)/N=C/N  4 ± 3

---

C/C(O)=N/CCCl  0
CC(O)(Cl)N1CC1  89 ± 2
CC1(O)CCN1Cl  143 ± 2

---

C[C@H](O)[C@H]1[C@@H]2CN[C@@]1(F)NC2  0
C[C@H]1CN/C(=N\F)[C@H]1[C@H](C)O  123 ± 3
C[C@H](O)C[C@@H]1CN/C(=N/F)C1  141 ± 3
C[C@H]1CN/C(=N/F)[C@H]1[C@H](C)O  149 ± 3
C[C@H](O)[C@H]1[C@@H]2CN[C@@]1(NF)C2  278 ± 3